Computed reactions, easiest found (electronic energies, gas phase; reactants and products apart; closed-shell steps only)

**CN(C)C(Cl)Cl**
- C/N=C/Cl.CCl: barrier 76.0 ± 0.4 kcal/mol, energy change 13.9 ± 0.4 kcal/mol  (loss of chloromethane)
- CC(Cl)N(C)Cl: barrier 89.3 ± 0.4 kcal/mol, energy change 14.4 ± 0.4 kcal/mol

**CCC(=O)C1=COCC1**
- C/C=C(\C=O)C(=O)CC: barrier 62.9 ± 0.4 kcal/mol, energy change 3.4 ± 0.4 kcal/mol

**C=C=C=C(N)N.CC(F)(Cl)NO**
- C=C=CC(=N)N.CC(F)(Cl)NO: barrier 8.2 ± 0.8 kcal/mol, energy change -16.5 ± 0.8 kcal/mol